Calculated reaction energies (electronic energies, gas phase; reactants and products apart; closed-shell steps only; machine-learned potential)

# C#C[C@H](O)[C@](S)(CC)N(C)O
  C/C=C(\S)N(C)O.C=C=CO   ΔE 0.84 ± 0.03 eV
  C=C1ON(C)[C@@](S)(CC)[C@H]1O   ΔE -1.25 ± 0.03 eV
  C#CC(O)C(S)(CC)[NH+](C)[O-]   ΔE 0.40 ± 0.03 eV
  C=C1CC[C@](S)(N(C)O)[C@H]1O   ΔE -1.64 ± 0.03 eV
  C#CC(O)C(=S)N(C)O.CC   ΔE 0.16 ± 0.03 eV

* * *

# C/C=C/O/C(N)=N\C
  C/C=C/OC(=N)NC   ΔE -0.16 ± 0.02 eV
  CCC=O.CN=C=N   ΔE 0.44 ± 0.02 eV
  C/C=C/O.CN=C=N   ΔE 0.81 ± 0.02 eV
  C#CC.CNC(N)=O   ΔE 0.27 ± 0.02 eV
  C=CC.C=NC(N)=O   ΔE -0.08 ± 0.02 eV

* * *

# N=C1NC1(Br)C(=O)CN
  N=C=N/C(Br)=C(\O)CN   ΔE -0.82 ± 0.03 eV
  N=c1[nH]c(Br)c(CN)o1   ΔE -1.34 ± 0.03 eV

* * *

# CONCN/C(C)=C1\OC1C
  C=C/C(O)=C(\C)NCNOC   ΔE -1.08 ± 0.03 eV
  CONCN/C(C)=C\C(C)=O   ΔE -2.02 ± 0.03 eV

* * *

# FC1=NC(F)C1.SC1=NS1
  F[C@H]1C[C@@](F)(N2SC2=S)N1   ΔE -1.32 ± 0.03 eV

* * *

# CC1=C2C(=O)CSC12
  C=C1C2=C(O)CSC12   ΔE 0.75 ± 0.02 eV
  C=C1C=C1C(=O)CS   ΔE 0.74 ± 0.02 eV
  C=C1C(=C=O)C1SC   ΔE 0.43 ± 0.02 eV
  CC1C=C1C(=O)C=S   ΔE 0.63 ± 0.02 eV
  CC1=C2C(O)=CSC12   ΔE 0.59 ± 0.02 eV
  C[C@]12OC3=C1[C@H]2SC3   ΔE 2.22 ± 0.03 eV

* * *

# C/[S+]=C/Cc1ccc(N)cc1
  CSCC=C1C=CC(=[NH2+])C=C1   ΔE -0.46 ± 0.03 eV
  CSCCC1=C=CC(=[NH2+])C=C1   ΔE 2.35 ± 0.09 eV

* * *

# CC1(O)NN1F.O=CNC(Cl)Cl
  C[C@]1(O)N(F)N1[C@H](O)NC(Cl)Cl   ΔE 0.00 ± 0.04 eV

* * *

# C[C@H](ON)[C@H](N)N(C)C
  CC(C=N)ON.CNC   ΔE 0.76 ± 0.03 eV
  C/C=C(\N)N(C)C.NO   ΔE 0.40 ± 0.03 eV
  C/C(=C/N(C)C)ON.N   ΔE 0.66 ± 0.03 eV

* * *

# C[C@H](F)C[C@H](O)F
  CC(F)CC=O.F   ΔE 0.54 ± 0.02 eV

* * *

# C1NS[C@H]2C[C@@H]12
  C=C1CNSC1   ΔE -0.23 ± 0.02 eV
  C1=CCSNC1   ΔE -0.33 ± 0.02 eV
  C=NSC1CC1   ΔE 0.55 ± 0.02 eV

* * *

# O=NC(=O)N1NO1
  N=[N+]([O-])C(=O)N=O   ΔE -1.74 ± 0.09 eV
  O=NC(=O)/N=[NH+]\[O-]   ΔE -2.10 ± 0.09 eV
  [O-]/N=C(\O)[N+]1=NO1   ΔE 0.81 ± 0.09 eV